Calculated relative energies of isomers, kJ/mol (electronic energies, gas phase; best shapes found; machine-learned potential, ±2 kJ/mol)

| isomer | energy |
|---|---|
| N#Cc1ccno1 | 0 |
| N#CC#C/C=N/O | 173 |
| C=C=C(C#N)N=O | 240 |
| N#CC#CCN=O | 246 |
| N#CC1=C=CNO1 | 255 |